Loss of methanol, calculated (electronic energies, gas phase; products apart; closed-shell steps only)

barrier, reaction energy in kcal/mol
COC1NNC=C1[SiH2]N → CO.N[SiH2]c1cn[nH]c1: 37 ± 1, -17 ± 1
COC(O)(F)C#CN → CO.NC#CC(=O)F: 43 ± 1, +4 ± 1
CCSN/C(OC)=C(\C)O → CCSN=C=C(C)O.CO: 65 ± 1, +29 ± 1
CC#CC(COC)OC → C=C=C=CCOC.CO: 68 ± 1, +26 ± 1
CO[C@]1(C)CCO[C@H]1C → CC1=CCOC1C.CO: 68 ± 1, +15 ± 1
CCC(=C=COC)CN → C#C/C(=C/N)CC.CO: 72 ± 1, +11 ± 1
CC#CC(COC)OC → CC#C/C=C/OC.CO: 72 ± 1, +8 ± 1
COC1(CO)CCOCS1 → CO.O/C=C1/CCOCS1: 73 ± 1, +10 ± 1
CC(S)(C=N)CO → CC(=S)C=N.CO: 75 ± 2, +21 ± 1
CCC(Br)(CC[SiH3])OC → CC/C(Br)=C/C[SiH3].CO: 75 ± 1, +19 ± 1
CCC(Br)(CC[SiH3])OC → CC/C(Br)=C\C[SiH3].CO: 76 ± 1, +21 ± 1
CCC(=O)C(Br)(CF)OC → CCC(=O)/C(Br)=C/F.CO: 80 ± 1, +20 ± 1